Calculated relative energies of isomers, kcal/mol (gas phase, no zero-point energy; best shapes found; from a machine-learned potential, ±0.6 kcal/mol)

| isomer | energy |
|---|---|
| C=C(C)CB1C(C)CN1N | 0.0 |
| C=C(C)CB(N=N)C(C)C | 5.7 |
| C=C(C)C/[B-](=C/C)[N+](=C)N | 32.0 |
| C=C(C)CBC(C)CN=N | 32.4 |

| isomer | energy |
|---|---|
| ONC(F)C(F)=S | 0.0 |
| F[C@@H]1NO[C@@]1(F)S | 9.7 |
| FN[C@@H]1O[C@@]1(F)S | 26.4 |

| isomer | energy |
|---|---|
| C=C(C)OCC(=O)Br | 0.0 |
| CC1(O)C=C(Br)OC1 | 1.3 |
| C=C(Br)OCC(C)=O | 8.8 |
| C=C1COC(Br)CO1 | 9.7 |
| C=C(O)COC(=C)Br | 19.7 |
| C=C(Br)O/C=C(\C)O | 20.1 |

| isomer | energy |
|---|---|
| N=CCC(=O)O | 0.0 |
| OC1CC=NO1 | 41.0 |
| O=CC/C=N\O | 49.6 |
| O=CCCN=O | 64.4 |

| isomer | energy |
|---|---|
| CO/N=C(C)\C=C\CO | 0.0 |
| C=C(C)N(CC=O)OC | 9.4 |
| CO/N=C(/C)CC1CO1 | 12.4 |
| C=C(CC1CO1)NOC | 25.9 |

| isomer | energy |
|---|---|
| CC(C)C(=O)C/N=C\N(C)C | 0.0 |
| C=CC(=O)CNC(C)N(C)C | 9.8 |
| C[C@@H]1C(=O)CN1[C@H](C)N(C)C | 12.1 |
| C[C@@H]1[C@H]2O[C@H]2N1[C@H](C)N(C)C | 47.1 |